Calculated reactions (electronic energies, gas phase; closed-shell steps only; ±3 kJ/mol)

reactant: C=CC[C@@H]1CC[C@@H:1]([CH2:3]C#[CH:4])[CH2:2]C1
product: C(=[CH2:3])=[CH2:4].C=CCC1CC[CH:1]=[CH:2]C1
bonds: broken C1–C3, C2–H5; formed C4–H5
barrier: 270 kJ/mol

reactant: NC[C:3](CF)([C:2](=O)C#[N:1])[OH:4]
product: NC[C:3](CF)=[O:4].O=[C:2]=C=[NH:1]
bonds: broken C2–C3, O4–H5; formed N1–H5
barrier: 225 kJ/mol

reactant: NCC(CF)(C(=O)[C:2]#[N:1])[OH:3]
product: NCC1(CF)C(=O)[C:2](=[NH:1])[O:3]1
bonds: broken O3–H4; formed N1–H4, C2–O3
barrier: 318 kJ/mol

reactant: N#CC(=O)[C:1](CF)([OH:2])[CH2:3]N
product: N#CC(=O)[C:1](CF)=[O:2].N[CH3:3]
bonds: broken C1–C3, O2–H4; formed C3–H4
barrier: 398 kJ/mol